Lowest calculated barriers found (electronic energies, gas phase; reactants and products apart; from a machine-learned potential, ±0.4 kcal/mol)

# C#[N+][O-].CSC(=O)CC(F)F
- CSC1(CC(F)F)OC=NO1: ΔE -24.0 kcal/mol, activation energy 22.2 kcal/mol  ([3+2] cycloaddition)
- C#N.CS(=O)C(=O)CC(F)F: ΔE -24.2 kcal/mol, activation energy 48.1 kcal/mol  (substitution at oxygen)

---

# CC(S)SC=O
- CC=S.OC=S: ΔE 24.2 kcal/mol, activation energy 29.7 kcal/mol
- CC=S.O=CS: ΔE 23.3 kcal/mol, activation energy 52.8 kcal/mol
- C=CS.OC=S: ΔE 26.9 kcal/mol, activation energy 52.9 kcal/mol
- CC(S)OC=S: ΔE 8.6 kcal/mol, activation energy 53.1 kcal/mol  ([1,3] shift of a group)